Calculated reactions and barriers (gas phase, no zero-point energy; reactants and products apart; closed-shell steps only)

reactant: CC=[C:1]=C(S)[CH2:2][Br:3]
product: C/C=[C:1](/C(S)=[CH2:2])[Br:3]
bonds: broken C2–Br3; formed C1–Br3
barrier: 45.8 ± 2.1 kcal/mol
reaction energy: -12.4 ± 0.5 kcal/mol

reactant: C[CH:1]=[C:2]=C(CBr)[SH:3]
product: C[CH2:1][C:2]1=C(CBr)[S:3]1
bonds: broken S3–H4; formed C1–H4, C2–S3
barrier: 56.6 ± 0.5 kcal/mol
reaction energy: +12.5 ± 0.5 kcal/mol

reactant: C[CH:1]=C=C(CBr)[SH:2]
product: C[C:1]#CC(CBr)=[S:2].[H:3][H:4]
bonds: broken C1–H3, S2–H4; formed H3–H4
barrier: 64.0 ± 0.5 kcal/mol
reaction energy: +32.0 ± 0.5 kcal/mol

reactant: BrC[C:2](=C=C[CH3:1])[SH:3]
product: BrC[C:2]#CC=[CH2:1].[SH2:3]
bonds: broken C1–H4, C2–S3; formed S3–H4
barrier: 66.0 ± 0.5 kcal/mol
reaction energy: +22.9 ± 0.5 kcal/mol

reactant: BrCC(=C=[CH:2][CH3:1])[SH:3]
product: BrCC(C#[CH:2])=[S:3].[CH4:1]
bonds: broken C1–C2, S3–H4; formed C1–H4
barrier: 83.2 ± 0.5 kcal/mol
reaction energy: +22.7 ± 0.5 kcal/mol

reactant: CC(N1CC1)[NH:3][CH2:2][O:1]C
product: CC(N1CC1)[N:3]=[CH2:2].C[OH:1]
bonds: broken O1–C2, N3–H4; formed O1–H4
barrier: 55.1 ± 0.6 kcal/mol
reaction energy: +16.0 ± 0.6 kcal/mol

reactant: COC[NH:1][CH:2](C)[N:3]1CC1
product: C1C[NH:3]1.COC/[N:1]=[CH:2]\C
bonds: broken N1–H4, C2–N3; formed N3–H4
barrier: 58.6 ± 0.6 kcal/mol
reaction energy: +20.6 ± 0.6 kcal/mol

reactant: COC[NH:1][CH:2](C)[N:3]1CC1
product: C1C[NH:3]1.COC/[N:1]=[CH:2]/C
bonds: broken N1–H4, C2–N3; formed N3–H4
barrier: 58.6 ± 0.6 kcal/mol
reaction energy: +17.2 ± 0.6 kcal/mol

reactant: COC[NH:1][CH:2](C)[N:3]1C[CH2:4]1
product: COC[NH:1][CH2:4]C/[N:3]=[CH:2]/C
bonds: broken N1–C2, N3–C4; formed N1–C4
barrier: 64.1 ± 2.1 kcal/mol
reaction energy: -16.4 ± 0.6 kcal/mol

reactant: COC[NH:1][CH:2](N1CC1)[CH3:3]
product: COC/[N:1]=[CH:2]/N1CC1.[CH4:3]
bonds: broken N1–H4, C2–C3; formed C3–H4
barrier: 87.1 ± 2.1 kcal/mol
reaction energy: +12.4 ± 0.6 kcal/mol

reactant: C/C=[C:1](/[F:2])[NH:3]/C(=N\O)OC
product: CC=[C:1]=[N:3]/C(=N\O)OC.[FH:2]
bonds: broken C1–F2, N3–H4; formed F2–H4
barrier: 59.0 ± 0.7 kcal/mol
reaction energy: +21.1 ± 0.7 kcal/mol

reactant: BrC1[C:1](Br)=[CH:2]1.C(=[NH:3])[CH2:4][N:5]=[NH:6]
product: Br[C@@H]1[C@H:1](Br)[C@H:2]1[NH:3]C=[CH2:4].[N:5]#[N:6]
bonds: broken C4–N5, N6–H7; formed C1–H7, C2–N3
barrier: 27.8 ± 0.8 kcal/mol
reaction energy: -92.6 ± 0.7 kcal/mol

reactant: Br[C:1]1=C[CH:2]1Br.N=NC[CH:4]=[NH:3]
product: N=NC[C@@H:4]([C@@:1]1(Br)C=[C:2]1Br)[NH2:3]
bonds: broken C2–H5; formed C1–C4, H5–N3
barrier: 37.6 ± 0.7 kcal/mol
reaction energy: -25.1 ± 0.7 kcal/mol